Calculated reactions, lowest barriers found (gas phase, no zero-point energy; reactants and products apart; closed-shell steps only)

From CC1(CBr)OCCCO1
- CC1(Br)COCCCO1: activation energy 49.4 ± 0.7 kcal/mol; ΔE 4.8 ± 0.6 kcal/mol
- C=C(CBr)OCCCO: activation energy 65.2 ± 0.6 kcal/mol; ΔE 14.6 ± 0.6 kcal/mol
- C/C(=C\Br)OCCCO: activation energy 67.5 ± 0.6 kcal/mol; ΔE 15.4 ± 0.6 kcal/mol
- Br.CC1(C)OC=CCO1: activation energy 75.8 ± 0.7 kcal/mol; ΔE 12.1 ± 0.7 kcal/mol
- C=CCOC(C)(O)CBr: activation energy 78.4 ± 0.6 kcal/mol; ΔE 7.9 ± 0.6 kcal/mol
- C1COC1.CC(=O)CBr: activation energy 82.6 ± 0.6 kcal/mol; ΔE 31.9 ± 0.6 kcal/mol

* * *

From C=C=CC(C)S.O=C1CCCN1
- C=C=C[C@H](C)S[C@@]1(O)CCCN1: activation energy 29.9 ± 0.8 kcal/mol; ΔE 5.5 ± 0.8 kcal/mol
- C=C(CC(C)S)OC1=NCCC1: activation energy 33.5 ± 0.8 kcal/mol; ΔE -13.9 ± 0.8 kcal/mol
- C=C=CC(C)S.OC1=NCCC1: activation energy 40.3 ± 0.8 kcal/mol; ΔE 11.6 ± 0.8 kcal/mol

* * *

From C=C1[C@@H](/C=C/C)O[C@H]1N
- C=C(C=N)C(O)/C=C/C: activation energy 38.9 ± 0.6 kcal/mol; ΔE -11.3 ± 0.6 kcal/mol

* * *

From C=C(Br)/C(Br)=C(\C)OC#CC
- Br.C=C=C(Br)C(=C)OC#CC: activation energy 45.7 ± 0.8 kcal/mol; ΔE 30.2 ± 0.8 kcal/mol
- C=C=C(Br)C(=C)Br.CC=C=O: activation energy 49.4 ± 0.8 kcal/mol; ΔE -0.5 ± 0.8 kcal/mol
- C=C(Br)/C(Br)=C1\CC(C)[C]O1: activation energy 60.2 ± 0.8 kcal/mol; ΔE 2.8 ± 0.8 kcal/mol
- CC#COC1CCC(Br)=C1Br: activation energy 79.6 ± 0.8 kcal/mol; ΔE -18.2 ± 0.8 kcal/mol

* * *

From CN(SN)[C@]1(C)CN[C@H]1ON
- CN(SN)C1(C)C=NC1.NO: activation energy 56.2 ± 0.8 kcal/mol; ΔE 20.1 ± 0.8 kcal/mol
- CN(SN)C(C)(C=N)CON: activation energy 78.9 ± 0.8 kcal/mol; ΔE -4.0 ± 0.8 kcal/mol

* * *

From ClN1CCS1.N=C=C(Cl)CO
- N#CC(Cl)(CO)SCCNCl: activation energy 13.4 ± 0.8 kcal/mol; ΔE -55.6 ± 0.8 kcal/mol

* * *

From OC1CNSN1
- NSNCC=O: activation energy 38.6 ± 0.4 kcal/mol; ΔE 1.7 ± 0.4 kcal/mol
- C1=NSNC1.O: activation energy 57.5 ± 0.4 kcal/mol; ΔE 6.3 ± 0.4 kcal/mol
- NC(O)CN=S: activation energy 60.3 ± 0.4 kcal/mol; ΔE 17.6 ± 2.0 kcal/mol
- C1=CNSN1.O: activation energy 66.5 ± 0.4 kcal/mol; ΔE 18.6 ± 0.4 kcal/mol

* * *

From C=C(O)/C(Cl)=C/SN
- CC(=O)/C(Cl)=C/SN: activation energy 56.4 ± 0.6 kcal/mol; ΔE -11.8 ± 0.6 kcal/mol